Isomers by computed energy, eV (electronic energies, gas phase; best shapes found; machine-learned potential)

C1C[C@H]2CCC[C@H]2C1 < C/C=C/C1CCCC1 < C=CCC1CCCC1 < CC1CC12CCCC2 < C1CCC(C2CC2)C1
0.00, 0.71 ± 0.01, 0.81 ± 0.01, 0.99 ± 0.01, 1.05 ± 0.01

OB(O)[C@@H]1CC[C@H](O)C1 < CC(CCC=O)B(O)O < CCC(CC=O)B(O)O
0.00, 0.19 ± 0.03, 0.28 ± 0.03

O=C1CC(C(=O)F)CCS1 < O=C1C[C@@H]2CCO[C@]2(F)S1 < O=C(F)CC1CCOC1=S < C=C[C@H]1CC(=O)S[C@]1(O)F < O=C1CC(C(F)=S)CCO1 < OC1=C[C@@H]2CCO[C@]2(F)S1 < O=C=C[C@@H]1CCO[C@]1(F)S
0.00, 0.40 ± 0.03, 0.44 ± 0.03, 0.78 ± 0.03, 0.81 ± 0.03, 1.21 ± 0.03, 1.72 ± 0.03

CC(C(=O)F)C(C)(C)F < CO/C(F)=C/C(C)(C)F < CO[C@@H](F)[C@@H]1C[C@]1(C)F
0.00, 1.61 ± 0.03, 1.86 ± 0.03

CC/C=C1\CCC(C(F)(F)F)C1 < C=C(C)[C@@H]1CC[C@@H](C(F)(F)F)C1 < FC(F)(F)[C@@H]1CC[C@@H](C2CC2)C1 < C=CC(CCC(F)(F)F)C1CC1
0.00, 0.01 ± 0.04, 0.35 ± 0.04, 1.13 ± 0.04

O=C1CC(O)/C1=N/O < CC(O)C(=C=O)N=O < O=[NH+]C1=C([O-])CC1O < O/N=C1/C(O)=CC1O < C=C(O)/C(=C/O)N=O < O=CCC(O)=C=NO < O=NC1=C(O)CC1O
0.00, 0.16 ± 0.03, 0.19 ± 0.03, 0.29 ± 0.03, 0.34 ± 0.03, 0.59 ± 0.02, 0.71 ± 0.02

C=C1NC(C)=CC/C1=C\Br < C=C(N)/C(=C/Br)CC#CC < C=C=C1CC1(CBr)C(=C)N < CC#CCC1(CBr)CC1=N
0.00, 1.36 ± 0.03, 2.06 ± 0.03, 2.10 ± 0.03

CC(=O)[C@@H]1CC[C@@H](CF)C1 < O=CC[C@@H]1CC[C@@H](CF)C1 < OC/C=C1/CCC(CF)C1 < FC[C@@H]1CC[C@@H]([C@H]2CO2)C1
0.00, 0.30 ± 0.03, 0.75 ± 0.03, 1.26 ± 0.03

C=NOBC < CB1CNO1 < C[BH-]1C=[NH+]O1
0.00, 0.11 ± 0.02, 1.30 ± 0.02

O=C1CC/C(=C(/Cl)Br)O1 < O=C1CCC(=O)C1(Cl)Br < O=C1CC=C(O)C1(Cl)Br < O=C(Br)C1(Cl)CCC1=O < O=C=CCC(=O)C(Cl)Br < O=C[C@@H]1CC(=O)[C@@]1(Cl)Br < O=C=CC/C(O)=C(/Cl)Br
0.00, 0.04 ± 0.03, 0.28 ± 0.03, 0.50 ± 0.03, 0.87 ± 0.03, 0.96 ± 0.03, 1.19 ± 0.03